Isomers by computed energy, kJ/mol (gas phase, no zero-point energy; best shapes found; machine-learned potential, ±2 kJ/mol)

Cc1ccc(C2=NOCC2)cc1 < C/C=C(\N=O)c1ccc(C)cc1 < C=CC(N=O)c1ccc(C)cc1
0, 109, 136

N#CC1=NOC(O)C1=N < N#C/C(N=O)=C(\N)C=O < N#C/C(=N/O)C(=N)C=O < N#CC(N=O)C(=N)C=O < N#C/C(N=O)=C1\NC1O
0, 21, 37, 107, 205

CC(=N)C1CNCO1 < C=C(N)C1CNCO1 < C=NCC(O)C(C)=N < C=NCC(O)C(=C)N < C=NCO/C=C(\C)N
0, 13, 20, 39, 89

NCNC(=O)SBr < O=C(Br)NCNS < NCNSC(=O)Br
0, 29, 46

C=N[SiH2]O/C=C/C < CC1CN=[SiH]OC1 < C=N[SiH2]C(C)C=O
0, 8, 67

CPC(C)=C=O < COC=C=PC < COC#CPC < C[PH]#CC(C)=O
0, 128, 170, 184

CC(C)B1OPCC(C)N1C < C=CCPOB(NC)C(C)C < CC(C)B(O)N(C)C(C)C=P
0, 69, 123

N#CC1=NOCC1 < C/C=C(/C#N)N=O < C=CC(C#N)N=O < N#CC1=CC[OH+][N-]1
0, 89, 123, 241

C=C(C)C(=N)CF < CC1=C(N)C(F)C1 < C=C(C)/C(N)=C\F < C=C1CC1(N)CF < CC1(CF)C=C1N
0, 17, 19, 104, 131

COCC1=NOCC1 < CO/C=C1\CCON1 < C/C=C(/COC)N=O < C=CC(COC)N=O < COCC1=CC[OH+][N-]1
0, 66, 98, 121, 252